Computed barriers for different R in [R]CC(N)=O with phosphaethene (addition) (gas phase, electronic energies; relative to separate molecules; lowest routes found; machine-learned potential, ±0.6 kcal/mol)

R = 4-methylphenyl: C=P.Cc1ccc(CC(N)=O)cc1 → Cc1ccc(CC(=N)OCP)cc1

barrier, kcal/mol
C=P.Cc1ccc(CC(N)=O)cc1 → Cc1ccc(CC(=N)OCP)cc1: 28.1
C=P.CN(C)CC(N)=O → CN(C)CC(=N)OCP: 28.7
C=CCC(N)=O.C=P → C=CCC(=N)OCP: 29.6
C=P.CC(C)CC(N)=O → CC(C)CC(=N)OCP: 31.3
C=P.NC(=O)CO → N=C(CO)OCP: 32.3